Isomers, calculated energies in kcal/mol (gas phase, no zero-point energy; best shapes found; machine-learned potential, ±0.7 kcal/mol)

COC/N=C(\N)C=C=O < COCNC(N)=C=C=O < COC/N=C(\N)C#CO < COC/N=C(\[NH3+])C#C[O-]
0.0, 7.0, 34.6, 43.7

CNC1CCC(S)=C1C < CCC(NC)C(C)=C=S < CN[C@@H]1[C@@H](C)[C@]1(C)C=S < CC[C@@H]1N(C)[C@]1(C)C=S < C=[NH+]C(CC)/C(C)=C/[S-]
0.0, 19.1, 22.1, 26.2, 45.0

CC(=O)N1CCCCCC1 < C=CCCCCNC(C)=O < C=CCCCC/N=C(\C)O < C=CCCCCNC(=C)O
0.0, 12.2, 25.6, 37.0

C=C/C(=C/C1CC1)NP < C=C/C(CC1CC1)=N\P < C/C=C(/CC1CC1)N=P < C=C[C-](CC1CC1)[NH+]=P < P=NC1(CC2CC2)CC1
0.0, 0.7, 3.7, 9.3, 13.9

CC(=O)[C@@](C)(O)[C@@H]1CC=NC1 < CC(=O)[C@@]1(C)O[C@H]2C[C@@H]1CN2 < C=C(C(C)=O)[C@H]1CN[C@@H](O)C1 < C=C(O)[C@@]1(C)O[C@H]2C[C@@H]1CN2 < CC(=O)[C@@]1(C)O[C@H]2[CH-][C@@H]1C[NH2+]2
0.0, 2.0, 4.9, 13.7, 65.9

CC1CNCCC(C)(C)C1 < C/C=C/C(C)(C)CCNC < CC[C@@H]1C[C@@]1(C)CCNC
0.0, 17.5, 23.5